Computed reactions and their energies (electronic energies, gas phase; reactants and products apart; ±0.9 kcal/mol)

C=CC1(N)OS1.N=C(N)C(=O)F

| product | reaction energy (kcal/mol) | kind |
|---|---|---|
| C=CC(N)=O.N=C([NH2+][S-])C(=O)F | -4 |  |